[1,2] hydrogen shift, calculated (gas phase, electronic energies; closed-shell steps only; machine-learned potential)

reaction energy in kcal/mol
CC[CH+]C1CO1>>C[CH+]CC1CO1  3.0 ± 0.2
CC[CH+]C1CO1>>CCCC1=[O+]C1  -11.8 ± 0.2
CC[CH+]c1ccc(Cl)cc1>>C[CH+]Cc1ccc(Cl)cc1  25.2 ± 0.7
CC1(CN)CN1S>>CC1(CN)C[NH+]1[S-]  4.9 ± 0.5
CCC1=C(C)CNC1=S>>CCC1=C([S-])[NH+]=CC1C  33.4 ± 0.6
CC(Cl)(Cl)B1CN1>>CC(Cl)(Cl)[BH-]1C=[NH+]1  12.7 ± 0.5
CN1CC[SiH2]/C1=N\O>>CN1CC[SiH2]/C1=[NH+]\[O-]  15.0 ± 0.6
COC1=CCCN=N1>>COC1=CCC=[NH+][N-]1  6.2 ± 0.6
C=C[C@H](C#CO[C@@H](C)N)OC>>C=C/C(=C\[C]OC(C)N)OC  5.7 ± 0.8
CC(C)CCC1=CSC1>>CC(C)CCC1C=[S+][CH-]1  42.4 ± 0.6
C=C=CPC>>C=CC#[PH]C  40.0 ± 0.4
CC1=C(F)C=NCC1>>CC1=C(F)[CH-][NH+]=CC1  25.0 ± 0.6